Lowest calculated barriers found (electronic energies, gas phase; relative to separate molecules; products apart, ions in contact)

{
 "reactant": "C=C(CO)OP",
 "reactions_kcal_mol": [
  {
   "product": "C/C(CO)=[O+]\\[PH-]",
   "reaction_energy": 25,
   "barrier": 43,
   "error": 1,
   "type": "[1,4] hydrogen shift"
  },
  {
   "product": "O=C(CO)CP",
   "reaction_energy": -10,
   "barrier": 43,
   "error": 1,
   "type": "[1,3] shift of a group"
  },
  {
   "product": "C=C(O)COP",
   "reaction_energy": -3,
   "barrier": 51,
   "error": 1
  },
  {
   "product": "C=C1COPO1.[H][H]",
   "reaction_energy": 1,
   "barrier": 56,
   "error": 1,
   "type": "loss of hydrogen"
  },
  {
   "product": "CC1(OP)CO1",
   "reaction_energy": 5,
   "barrier": 62,
   "error": 1
  },
  {
   "product": "OC1(OP)CC1",
   "reaction_energy": 3,
   "barrier": 83,
   "error": 2
  },
  {
   "product": "C=C=CO.OP",
   "reaction_energy": 30,
   "barrier": 87,
   "error": 1
  },
  {
   "product": "C=C(C=O)OP.[H][H]",
   "reaction_energy": 24,
   "barrier": 94,
   "error": 1,
   "type": "loss of hydrogen"
  }
 ]
}

* * *

{
 "reactant": "CCC(F)=C=N.CN1[PH]2=CC12CN",
 "reactions_kcal_mol": [
  {
   "product": "CC[C@@](F)(C#N)[C@]1(CN)CPN1C",
   "reaction_energy": -56,
   "barrier": 10,
   "error": 1
  },
  {
   "product": "CC/C(F)=C/[NH-].C[N+]1=P2=CC12CN",
   "reaction_energy": 11,
   "barrier": 27,
   "error": 2,
   "type": "hydrogen transfer between molecules"
  }
 ]
}